Isomers, calculated energies in kcal/mol (gas phase, electronic energies; best shapes found)

isomer,energy
NSC(=O)C(S)C(O)O,0
NS/C(O)=C(/S)C(O)O,16 ± 1
NS[C@]1(O)S[C@H]1C(O)O,18 ± 1
NS/C(=C/S)OC(O)O,19 ± 1
[NH2+]=[SH]1=C([O-])C(C(O)O)S1,38 ± 1

isomer,energy
CCC(C)(SN=S)/C(N)=N/O,0
CCC1(C)SN(S)N(O)C1=N,20 ± 2
CC1(/C(N)=N/O)CC/S1=N\S,22 ± 2
CC/C(C)=C(\N)N(O)SN=S,26 ± 2

isomer,energy
C=CC(C)C#COCC,0
C=C/C(C)=C\[C]OCC,13 ± 1
CCO[C][C@]12C[C@@H]1[C@@H]2C,41 ± 1

isomer,energy
C[C@H]1CC[C@](C)(Br)O1,0
CC(=O)CCC(C)Br,0
C[C@H]1C[C@H](Br)[C@H](C)O1,7 ± 1
C[C@H]1CC[C@H](CBr)O1,8 ± 1
C=CCCC(C)(O)Br,15 ± 1